Easiest reactions found, calculated (gas phase, no zero-point energy; products apart; closed-shell steps only)

Start: COC(=O)/C=C/[C@@H]1C[C@H]1SC
  COC(=O)/C=C/C/C=C/SC   ΔE = -5.0 ± 0.8 kcal/mol, barrier 59.1 ± 2.1 kcal/mol
  C=C(/C=C\CC(=O)OC)SC   ΔE = -3.9 ± 0.8 kcal/mol, barrier 61.9 ± 0.8 kcal/mol


Start: C=C[C@@H]1C[C@H]1C(N)=O
  C/C=C\C=C\C(N)=O   ΔE = -9.2 ± 0.6 kcal/mol, barrier 59.5 ± 2.1 kcal/mol
  C=CCCC1OC1=N   ΔE = +35.4 ± 0.6 kcal/mol, barrier 77.5 ± 0.6 kcal/mol
  C=CC1CC1=C=O.N   ΔE = +49.8 ± 0.6 kcal/mol, barrier 84.2 ± 0.6 kcal/mol  (loss of ammonia)
  O=C1NCC[C@@H]2C[C@@H]12   ΔE = +22.6 ± 0.6 kcal/mol, barrier 113.7 ± 0.6 kcal/mol
  N=C1OCC[C@@H]2C[C@@H]12   ΔE = +40.8 ± 0.6 kcal/mol, barrier 127.5 ± 0.6 kcal/mol


Start: C/C(N)=C/C(C)=C(/O)Cl
  CC(=N)/C=C(/C)C(O)Cl   ΔE = -4.8 ± 0.6 kcal/mol, barrier 32.2 ± 0.6 kcal/mol  ([1,5] hydrogen shift)
  CC(=C=O)/C=C(/C)N.Cl   ΔE = +11.0 ± 0.6 kcal/mol, barrier 42.7 ± 0.6 kcal/mol  (loss of hydrogen chloride)
  C=C([NH3+])[CH-]/C(C)=C(/O)Cl   ΔE = +56.2 ± 0.6 kcal/mol, barrier 76.6 ± 0.6 kcal/mol  ([1,3] hydrogen shift)
  C.CC(=[NH2+])C=C=C([O-])Cl   ΔE = +40.8 ± 0.8 kcal/mol, barrier 78.4 ± 0.6 kcal/mol  (loss of methane)


Start: CN1OC[C@@](C)(F)[C@@]1(C)NO
  C=N[C@](C)(NO)[C@](C)(F)CO   ΔE = -24.7 ± 0.8 kcal/mol, barrier 58.6 ± 0.8 kcal/mol